[R]CN=C=O with methoxymethyl cation (substitution at carbon): computed barriers against R (electronic energies, gas phase; relative to the pair in contact; closed-shell steps only; lowest routes found; from a machine-learned potential)

R = fluoromethyl: C=[O+]C.O=C=NCCF → C=O.C[O+]=C=NCCF

barrier, kcal/mol
C=[O+]C.O=C=NCCO → C=O.C[O+]=C=NCCO: 15.5 ± 0.6
C=[O+]C.CN=C=O → C=O.CN=C=[O+]C: 23.7 ± 0.5
C=[O+]C.O=C=NCC(F)(F)F → C=O.C[O+]=C=NCC(F)(F)F: 25.9 ± 0.8
C=[O+]C.O=C=NCC=O → C=O.C[O+]=C=NCC=O: 34.4 ± 0.6
C=[O+]C.O=C=NC[SiH3] → C=O.C[O+]=C=NC[SiH3]: 49.2 ± 0.6
C=[O+]C.COc1ccc(CN=C=O)cc1 → C=O.COc1ccc(CN=C=[O+]C)cc1: 51.8 ± 1.1
C=[O+]C.O=C=NCCF → C=O.C[O+]=C=NCCF: 52.0 ± 0.7
C=[O+]C.O=C=NCc1ccc(F)cc1 → C=O.C[O+]=C=NCc1ccc(F)cc1: 52.9 ± 1.0
C=[O+]C.CC(=O)CCN=C=O → C=O.C[O+]=C=NCCC(C)=O: 54.4 ± 0.8
C=[O+]C.CC(=O)CN=C=O → C=O.C[O+]=C=NCC(C)=O: 57.7 ± 0.7